Loss of carbon monoxide, calculated reaction energy and barrier (gas phase, no zero-point energy; products apart; closed-shell steps only)

reaction energy, barrier in kcal/mol
O=C1[SiH2][C@@H]2CO[C@H]1O2 | O=COCC=[SiH2].[C-]#[O+] | +12.1 ± 0.6 | 46.6 ± 2.1
NNSC(=O)S | NNSS.[C-]#[O+] | +5.9 ± 0.4 | 57.1 ± 0.5
COC(=C=NC=C=N)C=O | COC#C/N=C\C=N.[C-]#[O+] | +7.0 ± 0.7 | 59.8 ± 2.3
CCO/N=C(/C=O)CO | CCON[C]CO.[C-]#[O+] | +44.2 ± 0.6 | 70.8 ± 0.7
CC1=NCC(=C=O)C1 | CC1=NC=CC1.[C-]#[O+] | -3.2 ± 0.6 | 72.3 ± 0.6
C=C(O)C(Cl)(C=O)COC | C=C(O)C(Cl)COC.[C-]#[O+] | -3.0 ± 0.7 | 75.4 ± 0.7
C=C1C(=O)SC=C(C)C1Br | C=C1SC=C(C)C1Br.[C-]#[O+] | +8.5 ± 0.7 | 76.0 ± 2.2